Calculated reactions, lowest barriers found (electronic energies, gas phase; reactants and products apart; ±0.03 eV)

**COC(=O)/C=C/C=O.CS**
  COC(O)(/C=C/C=O)SC   activation energy 1.69 eV, ΔE +0.22 eV
  COC(=O)C(/C=C\O)CS   activation energy 1.93 eV, ΔE -0.79 eV
  CO.CSC(=O)/C=C/C=O   activation energy 2.02 eV, ΔE +0.24 eV
  COC(=O)CC(C=O)SC   activation energy 2.05 eV, ΔE -1.00 eV